Computed reactions and barriers (gas phase, electronic energies; reactants and products apart; machine-learned potential, ±2 kJ/mol)

C[NH:3]C.FC(F)[CH:1]=[CH2:2]>>C[N:3](C)[CH2:2][CH2:1]C(F)F
broken N3–H4; formed C1–H4, C2–N3
barrier 146 kJ/mol; ΔE -100 kJ/mol

C=C[CH:1](F)[F:2].C[NH:3]C>>C=C[CH:1](F)[N:3](C)C.[FH:2]
broken C1–F2, N3–H4; formed C1–N3, F2–H4
barrier 257 kJ/mol; ΔE -36 kJ/mol

C[NH:4][CH3:3].FC(F)[CH:1]=[CH2:2]>>C[NH:4][CH2:2][CH:1](C(F)F)[CH3:3]
broken C3–N4; formed C1–C3, C2–N4
barrier 301 kJ/mol; ΔE -119 kJ/mol

C[NH:3]C.OB(O)[CH:1]=[CH2:2]>>C[N:3](C)[CH:1](B(O)O)[CH3:2]
broken N3–H4; formed C1–N3, C2–H4
barrier 215 kJ/mol; ΔE -86 kJ/mol

C=C[B:1](O)[OH:2].CN[CH3:3]>>C=C[B:1](O)[CH2:3]NC.[OH2:2]
broken B1–O2, C3–H4; formed B1–C3, O2–H4
barrier 267 kJ/mol; ΔE +116 kJ/mol

C=[CH:1][B:2](O)O.CN[CH3:3]>>C=[CH2:1].CN[CH2:3][B:2](O)O
broken C1–B2, C3–H4; formed C1–H4, B2–C3
barrier 277 kJ/mol; ΔE +10 kJ/mol

CN[CH3:3].OB(O)[CH:1]=[CH2:2]>>CN[CH2:3][CH2:2][CH2:1]B(O)O
broken C3–H4; formed C1–H4, C2–C3
barrier 335 kJ/mol; ΔE -104 kJ/mol

C[NH:3]C.N[CH:1]=[CH2:2]>>C[N:3](C)[CH:1](N)[CH3:2]
broken N3–H4; formed C1–N3, C2–H4
barrier 200 kJ/mol; ΔE -84 kJ/mol

C[NH:3]C.N[CH:1]=[CH2:2]>>C[N:3](C)[CH2:2][CH2:1]N
broken N3–H4; formed C1–H4, C2–N3
barrier 219 kJ/mol; ΔE -68 kJ/mol

C(=[CH2:1])[NH2:2].C[NH:4][CH3:3]>>C([CH3:1])=[NH:2].C[NH2+:4][CH2-:3]
broken N2–H5, C3–H6; formed C1–H6, H5–N4
barrier 255 kJ/mol; ΔE +242 kJ/mol

C[NH:3][CH3:4].N[CH:1]=[CH2:2]>>C[NH:3][CH2:2][CH:1](N)[CH3:4]
broken N3–C4; formed C1–C4, C2–N3
barrier 352 kJ/mol; ΔE -97 kJ/mol

C[NH:3]C.OCC[CH:2]=[CH2:1]>>C[N:3](C)[CH2:1][CH2:2]CCO
broken N3–H4; formed C1–N3, C2–H4
barrier 193 kJ/mol; ΔE -93 kJ/mol

C[NH:3]C.OCC[CH:2]=[CH2:1]>>C[N:3](C)[CH:2](CCO)[CH3:1]
broken N3–H4; formed C1–H4, C2–N3
barrier 218 kJ/mol; ΔE -82 kJ/mol

C[NH:3][CH3:4].OCC[CH:2]=[CH2:1]>>C[NH:3][CH2:1][CH:2](CCO)[CH3:4]
broken N3–C4; formed C1–N3, C2–C4
barrier 340 kJ/mol; ΔE -100 kJ/mol

CN[CH3:3].OCC[CH:2]=[CH2:1]>>CN[CH2:3][CH2:1][CH2:2]CCO
broken C3–H4; formed C1–C3, C2–H4
barrier 361 kJ/mol; ΔE -110 kJ/mol

C[NH:3]C.[CH2:1]=[CH2:2]>>C[N:3](C)[CH2:1][CH3:2]
broken N3–H4; formed C1–N3, C2–H4
barrier 190 kJ/mol; ΔE -95 kJ/mol

C[NH:3][CH3:4].[CH2:1]=[CH2:2]>>C[NH:3][CH2:2][CH2:1][CH3:4]
broken N3–C4; formed C1–C4, C2–N3
barrier 326 kJ/mol; ΔE -113 kJ/mol

C=[CH2:1].C[NH:3][CH3:2]>>C=[CH:1][CH3:2].C[NH2:3]
broken C1–H4, C2–N3; formed C1–C2, H4–N3
barrier 443 kJ/mol; ΔE -38 kJ/mol

C[BH:3][CH3:4].N[CH:2]=[CH2:1]>>C[BH:3][CH2:1][CH:2](N)[CH3:4]
broken B3–C4; formed C1–B3, C2–C4
barrier 78 kJ/mol; ΔE -82 kJ/mol

C(=[CH2:1])[NH2:2].C[BH:3][CH3:4]>>C[BH:3][CH2:1]C=[NH:2].[CH4:4]
broken N2–H5, B3–C4; formed C1–B3, H5–C4
barrier 106 kJ/mol; ΔE -20 kJ/mol

C[BH:4][CH3:3].N[CH:2]=[CH2:1]>>C[BH:4][CH2:1][C:2]N.[CH4:3]
broken C2–H5, C3–B4; formed C1–B4, H5–C3
barrier 224 kJ/mol; ΔE +125 kJ/mol